Reactions found by calculation (gas phase, electronic energies; relative to separate molecules; products apart, ions in contact; closed-shell steps only; from a machine-learned potential)

CCC1=C[CH2:1][C:2](C)([Cl:3])O1>>CCc1c[cH:1][c:2](C)o1.[ClH:3]
broken C1–H4, C2–Cl3; formed Cl3–H4
ΔE = 4.1 ± 0.6 kcal/mol, activation energy 32.6 ± 0.6 kcal/mol

CCC1=[CH:1]C[C:2](C)(Cl)[O:3]1>>CCC([C@H:1]1C[C@:2]1(C)Cl)=[O:3]
broken C2–O3; formed C1–C2
ΔE = 9.3 ± 0.6 kcal/mol, activation energy 62.5 ± 2.1 kcal/mol

CCC1=[CH:1][CH2:2][C:3](C)(Cl)[O:4]1>>CCC([CH2:1]/[CH:2]=[C:3](\C)Cl)=[O:4]
broken C2–H5, C3–O4; formed C1–H5
ΔE = 5.0 ± 0.6 kcal/mol, activation energy 71.0 ± 0.6 kcal/mol

CCC1=[CH:1]C[C:2](Cl)([CH3:3])[O:4]1>>CCC([CH2:1]C[C:2](Cl)=[CH2:3])=[O:4]
broken C2–O4, C3–H5; formed C1–H5
ΔE = 4.9 ± 0.6 kcal/mol, activation energy 75.4 ± 0.6 kcal/mol

CCC1=C[CH2:1]C(C)(Cl)[O:2]1>>CCC1=C[CH-:1]C(C)(Cl)[OH+:2]1
broken C1–H3; formed O2–H3
ΔE = 80.8 ± 0.7 kcal/mol, activation energy 91.9 ± 0.6 kcal/mol

OC[C@]1(F)OC[C@@H]1[NH:2]C=[O:1]>>OC[C@]1(F)OC[C@@H]1/[N:2]=C/[OH:1]
broken N2–H3; formed O1–H3
ΔE = 12.3 ± 0.7 kcal/mol, activation energy 49.4 ± 0.7 kcal/mol

O=CN[C@H]1CO[C@@:1]1([F:2])[CH2:3]O>>O=CNC1CO/[C:1]1=[CH:3]/O.[FH:2]
broken C1–F2, C3–H4; formed F2–H4
ΔE = 22.3 ± 0.7 kcal/mol, activation energy 61.1 ± 0.7 kcal/mol

C[C@@:1]12C=C(O)[C@@H:2]1CC2>>C[C:1]1=CC(O)=[CH:2]CC1
broken C1–C2
ΔE = -34.3 ± 0.3 kcal/mol, activation energy 39.4 ± 2.0 kcal/mol

C[C@]12CC[C@H]1C([OH:2])=[CH:1]2>>C[C@]12CC[C@H]1C(=[O:2])[CH2:1]2
broken O2–H3; formed C1–H3
ΔE = -13.9 ± 0.3 kcal/mol, activation energy 67.3 ± 0.3 kcal/mol

C[C@@:1]12C=C(O)[C@@H:2]1[CH2:3][CH2:4]2>>C[C:1]1=CC(O)=[CH:2]1.[CH2:3]=[CH2:4]
broken C1–C4, C2–C3
ΔE = 55.6 ± 0.3 kcal/mol, activation energy 68.3 ± 0.4 kcal/mol

C[C@@:1]12C=[C:2](O)[C@@H]1[CH2:3][CH2:4]2>>C[C:1]1=C[C@@H:2](O)[C@@H]1[CH:3]=[CH2:4]
broken C1–C4, C3–H5; formed C2–H5
ΔE = -0.2 ± 0.3 kcal/mol, activation energy 71.6 ± 0.5 kcal/mol

C[C@@]12C=[C:1]([OH:2])[C@@H:3]1CC2>>CC1(C=[C:1]=[O:2])CC[CH2:3]1
broken C1–C3, O2–H4; formed C3–H4
ΔE = -12.1 ± 0.3 kcal/mol, activation energy 72.5 ± 0.3 kcal/mol

Cl[C:1]#C[O:2][N:3](Br)C1CN1>>Cl[C:1](=C=[O:2])[N:3](Br)C1CN1
broken O2–N3; formed C1–N3
ΔE = -69.1 ± 0.6 kcal/mol, activation energy 11.4 ± 0.6 kcal/mol

O=C1S[CH:2]([Br:3])C=C[CH2:1]1>>O=c1s[cH:2]cc[cH:1]1.[BrH:3]
broken C1–H4, C2–Br3; formed Br3–H4
ΔE = 3.8 ± 0.6 kcal/mol, activation energy 32.7 ± 0.6 kcal/mol

O=C1C[CH:1]=[CH:2][CH:3]([Br:4])S1>>O=C1C[C@@H:1]2[C@H:2]([Br:4])[C@@H:3]2S1
broken C3–Br4; formed C1–C3, C2–Br4
ΔE = 5.6 ± 0.6 kcal/mol, activation energy 48.0 ± 2.1 kcal/mol

O=[C:1]1[CH2:2]C=C[CH:3](Br)[S:4]1>>Br/[CH:3]=C\C=[CH2:2].O=[C:1]=[S:4]
broken C1–C2, C3–S4
ΔE = 8.6 ± 0.6 kcal/mol, activation energy 50.9 ± 0.6 kcal/mol

O=[C:1]1[CH2:2]C=CC(Br)[S:3]1>>O=[C:1]=[CH:2]/C=C\C(Br)[SH:3]
broken C1–S3, C2–H4; formed S3–H4
ΔE = 27.2 ± 0.6 kcal/mol, activation energy 61.9 ± 0.6 kcal/mol

BrC1C=C[CH2:2]C(=[O:1])S1>>BrC1C=C[CH:2]=C([OH:1])S1
broken C2–H3; formed O1–H3
ΔE = 8.7 ± 0.6 kcal/mol, activation energy 65.0 ± 0.6 kcal/mol

CNC(C)(CF)[N:1]([CH3:2])[O:3]C>>CNC(C)(CF)[N:1]=[CH2:2].C[OH:3]
broken N1–O3, C2–H4; formed O3–H4
ΔE = -16.6 ± 0.7 kcal/mol, activation energy 57.7 ± 0.7 kcal/mol

CON(C)[C:2](C)([NH:1]C)[CH2:3]F>>CON(C)/[C:2](C)=[CH:3]\F.C[NH2:1]
broken N1–C2, C3–H4; formed N1–H4
ΔE = 23.0 ± 0.7 kcal/mol, activation energy 79.0 ± 0.8 kcal/mol

CN[C:1](N(C)OC)([CH3:2])[CH2:3]F>>CN/[C:1](N(C)OC)=[CH:3]/F.[CH4:2]
broken C1–C2, C3–H4; formed C2–H4
ΔE = 22.4 ± 0.7 kcal/mol, activation energy 103.2 ± 0.7 kcal/mol

C=CC[CH:1]([NH2:2])[S:3]C=[O:4]>>C(=[S:3])[OH:4].C=CC[CH:1]=[NH:2]
broken C1–S3, N2–H5; formed O4–H5
ΔE = 23.9 ± 0.6 kcal/mol, activation energy 22.7 ± 0.6 kcal/mol

C=C[CH2:1][CH:2](N)[S:3]C=[O:4]>>C(=[S:3])[OH:4].C=C/[CH:1]=[CH:2]/N
broken C1–H5, C2–S3; formed O4–H5
ΔE = 20.2 ± 0.6 kcal/mol, activation energy 37.3 ± 0.6 kcal/mol

NC(S[CH:3]=[O:4])[CH2:2]C=[CH2:1]>>NC1S[CH2:3][O:4][CH2:1]C=[CH:2]1
broken C2–H5; formed C1–O4, C3–H5
ΔE = 13.2 ± 0.6 kcal/mol, activation energy 60.8 ± 0.6 kcal/mol

N[CH:3]([CH2:2]C=[CH2:1])[S:4][CH:5]=O>>N[CH:3]=[S:4].O=[CH:5][CH2:1]C=[CH2:2]
broken C2–C3, S4–C5; formed C1–C5
ΔE = 15.6 ± 0.6 kcal/mol, activation energy 62.5 ± 0.6 kcal/mol

CC(C)C1=C([O-])[O:1][C:2](=O)[CH:3]1[NH2:4]>>CC(C)/C(C(=O)[O-:1])=[CH:3]/[C:2](=O)[NH2:4]
broken O1–C2, C3–N4; formed C2–N4
ΔE = -18.4 ± 0.8 kcal/mol, activation energy 33.0 ± 0.8 kcal/mol

CC(C)C1=C([O-])OC(=O)[CH:1]1[NH2:2]>>CC(C)C1=C([O-])OC(=O)[C:1]1=[NH:2].[H:3][H:4]
broken C1–H3, N2–H4; formed H3–H4
ΔE = 7.6 ± 0.8 kcal/mol, activation energy 69.8 ± 2.2 kcal/mol

CC(C)[C:4]1=[C:1]([O-])[O:2]C(=[O:3])C1[NH2:5]>>CC(C)[C@@:4]1([C-:1]=O)[C@H](C(=[O:2])[OH:3])[NH:5]1
broken C1–O2, N5–H6; formed O3–H6, C4–N5
ΔE = 59.0 ± 0.8 kcal/mol, activation energy 75.1 ± 0.9 kcal/mol

C1=CC[C:2]([CH3:1])([OH:3])CC1>>C1=CC[C:2](=[CH2:1])CC1.[OH2:3]
broken C1–H4, C2–O3; formed O3–H4
ΔE = 16.9 ± 0.3 kcal/mol, activation energy 69.2 ± 0.3 kcal/mol

CC1([OH:1])CC[CH:3]=[CH:2]C1>>C[C@@]12CC[C@@H:3]([O:1]1)[CH2:2]C2
broken O1–H4; formed O1–C3, C2–H4
ΔE = -2.8 ± 0.3 kcal/mol, activation energy 76.4 ± 0.3 kcal/mol

C[C:1]1([OH:2])CCC=C[CH2:3]1>>C[C:1](CC/C=C\[CH3:3])=[O:2]
broken C1–C3, O2–H4; formed C3–H4
ΔE = 9.0 ± 0.3 kcal/mol, activation energy 87.2 ± 0.3 kcal/mol

C1=CC[C:2]([CH3:1])([OH:3])CC1>>C1=CC[C:2](=[O:3])CC1.[CH4:1]
broken C1–C2, O3–H4; formed C1–H4
ΔE = 10.2 ± 0.3 kcal/mol, activation energy 89.5 ± 0.3 kcal/mol

C[C:1]1([OH:2])CC=CC[CH2:3]1>>C[C:1](C/C=C\C[CH3:3])=[O:2]
broken C1–C3, O2–H4; formed C3–H4
ΔE = 10.1 ± 0.3 kcal/mol, activation energy 89.8 ± 0.3 kcal/mol

C[C:1]1(O)[CH2:2]C=[CH:3]C[CH2:4]1>>C/[C:1](O)=[CH:4]/C[CH2:3]C=[CH2:2]
broken C1–C2, C4–H5; formed C3–H5
ΔE = 20.9 ± 0.3 kcal/mol, activation energy 92.2 ± 0.3 kcal/mol

CSC[C:1](C(=[O:3])[OH:4])=[O:2]>>CSC[C:1]1([OH:2])C(=[O:4])[O:3]1
broken O4–H5; formed C1–O3, O2–H5
ΔE = 28.5 ± 0.6 kcal/mol, activation energy 38.0 ± 0.6 kcal/mol

O=C(O)C([CH2:1][S:3][CH3:4])=[O:2]>>O=C(O)C(=[CH2:1])[OH:2].[S:3]=[CH2:4]
broken C1–S3, C4–H5; formed O2–H5
ΔE = 28.3 ± 0.6 kcal/mol, activation energy 44.1 ± 0.6 kcal/mol

CS[CH2:1]C(C(=O)O)=[O:2]>>CS/[CH:1]=C(\C(=O)O)[OH:2]
broken C1–H3; formed O2–H3
ΔE = 3.4 ± 0.6 kcal/mol, activation energy 71.3 ± 0.6 kcal/mol

CSC[C:1](=O)[C:2](=O)[OH:3]>>CSC[CH:1]=O.O=[C:2]=[O:3]
broken C1–C2, O3–H4; formed C1–H4
ΔE = -7.0 ± 0.6 kcal/mol, activation energy 78.5 ± 0.6 kcal/mol

O=C(CS[CH3:3])[C:1](O)=[O:2]>>O=C1CS[CH2:3][C:1]1(O)[OH:2]
broken C3–H4; formed C1–C3, O2–H4
ΔE = 3.4 ± 0.6 kcal/mol, activation energy 85.2 ± 0.6 kcal/mol

Br[C:4]#C[S:3][S:2][CH3:1]>>Br[CH:4]=C=[S:3].[CH2:1]=[S:2]
broken C1–H5, S2–S3; formed C4–H5
ΔE = 15.0 ± 0.4 kcal/mol, activation energy 36.2 ± 0.5 kcal/mol

S=[C:2]=[S:1].[N+](=[CH2:3])=[N-:4]>>S=[C:2]1[S:1][N:4]=N[CH2:3]1
formed S1–N4, C2–C3
ΔE = -8.8 ± 0.4 kcal/mol, activation energy 15.5 ± 0.4 kcal/mol

S=[C:1]=[S:2].[N+](=[CH2:3])=[N-:4]>>S=[C:1]1[S:2][CH2:3]N=[N:4]1
formed C1–N4, S2–C3
ΔE = -9.4 ± 0.4 kcal/mol, activation energy 24.2 ± 0.4 kcal/mol

C=[N+]=[N-:3].S=[C:1]=[S:2]>>C=N[N:3]1[C:1](=S)[S:2]1
formed C1–N3, S2–N3
ΔE = 26.0 ± 0.4 kcal/mol, activation energy 35.9 ± 0.5 kcal/mol